Computed barriers for different R in [R]C1=CCC1 with formic acid (addition) (gas phase, no zero-point energy; relative to separate molecules; lowest routes found; from a machine-learned potential)

R = propargyl: C#CCC1=CCC1.O=CO → C#CCC1=CCC1C(O)O

barrier, kcal/mol
CN(C)C1=CCC1.O=CO → CN(C)C1=CCC1C(O)O: 22.9 ± 0.7
CCC1=CCC1.O=CO → CCC1=CCC1C(O)O: 39.0 ± 0.4
C1=C(C2CC2)CC1.O=CO → OC(O)C1CC=C1C1CC1: 39.0 ± 0.4
CC(C)(C)C1=CCC1.O=CO → CC(C)(C)C1=CCC1C(O)O: 39.2 ± 0.4
CC(=O)CC1=CCC1.O=CO → CC(=O)CC1=CCC1C(O)O: 39.3 ± 0.4
C=CC1=CCC1.O=CO → C=CC1=CCC1C(O)O: 40.3 ± 0.4
ClC1=CCC1.O=CO → OC(O)C1CC=C1Cl: 40.9 ± 0.6
BrC1=CCC1.O=CO → OC(O)C1CC=C1Br: 41.1 ± 0.6
N#CCC1=CCC1.O=CO → N#CCC1=CCC1C(O)O: 41.3 ± 0.7
COCC1=CCC1.O=CO → COCC1=CCC1C(O)O: 41.4 ± 0.4
C#CCC1=CCC1.O=CO → C#CCC1=CCC1C(O)O: 41.9 ± 0.4
C#CC1=CCC1.O=CO → C#CC1=CCC1C(O)O: 42.6 ± 0.4
C1=CCC1.O=CO → OC(O)C1C=CC1: 43.2 ± 0.3
CC(=O)C1=CCC1.O=CO → CC(=O)C1=CCC1C(O)O: 43.8 ± 0.4
FC(F)(F)C1=CCC1.O=CO → OC(O)C1CC=C1C(F)(F)F: 45.1 ± 0.8
O=C(O)C1=CCC1.O=CO → O=C(O)C1=CCC1C(O)O: 46.0 ± 0.4
FC(F)C1=CCC1.O=CO → OC(O)C1CC=C1C(F)F: 46.4 ± 0.7